Isomers by computed energy, kJ/mol (electronic energies, gas phase; best shapes found; machine-learned potential, ±2 kJ/mol)

CC(CC=O)OP  0
O=CCC(O)CP  22
O[C@@H]1C[C@H](OP)C1  49